[R]C=CCOCC=C: calculated barriers against R (gas phase, no zero-point energy; lowest routes found)

R = methoxycarbonyl: C=CCOC/C=C/C(=O)OC → COC(=O)C1CC=COCC1

barrier, kcal/mol
C=CCOC/C=C/C(=O)OC → COC(=O)C1CC=COCC1: 44.4 ± 0.4
C=CCOC/C=C/c1ccc(Cl)cc1 → Clc1ccc(C2CC=COCC2)cc1: 45.9 ± 1.0
C=CCOC/C=C/[Si](C)(C)C → C[Si](C)(C)C1CC=COCC1: 46.0 ± 0.8
C=CCOCC=C → C1=COCCCC1: 46.2 ± 0.3
C=CCOC/C=C/[SiH3] → [SiH3]C1CC=COCC1: 46.7 ± 0.6
C=CCOC/C=C/CF → FCC1CC=COCC1: 46.9 ± 0.6
C=CCOC/C=C/S → SC1CC=COCC1: 47.1 ± 0.6
C=CCOC/C=C/C → CC1CC=COCC1: 47.2 ± 0.4
C=CCOC/C=C/CC → CCC1CC=COCC1: 47.4 ± 0.4
C=CCOC/C=C/C1CC1 → C1=COCCC(C2CC2)C1: 47.6 ± 0.4